[4+2] cycloaddition: 10 computed examples (gas phase, no zero-point energy; relative to separate molecules; closed-shell steps only; machine-learned potential)

(reaction energy, barrier; kJ/mol)
- C1=C(C2CC2)C1.C1=CCC=C1 → C1=C[C@@H]2C[C@H]1[C@]1(C3CC3)C[C@H]21: -182 ± 2, 44 ± 2
- N#CCC1=CC1.c1c[nH]cn1 → N#CC[C@]12C[C@H]1[C@H]1N=C[C@@H]2N1: -104 ± 3, 63 ± 3
- C1=C(C2CO2)C1.C=CC(=C)OC → COC1=CC[C@H]2C[C@@]2([C@H]2CO2)C1: -297 ± 2, 74 ± 2
- C1=C(c2cccs2)C1.c1c[nH]cn1 → C1=C[C@H]2C(=C3C[C@@H]3[C@H]3N=CN[C@@H]32)S1: 15 ± 4, 274 ± 9
- C1=C(C2CO2)C1.c1ccncc1 → C1=C[C@H]2N=C[C@@H]1[C@H]1C[C@@]21[C@H]1CO1: -113 ± 4, 72 ± 4
- C#CCC1=CC1.Oc1ccccc1 → OC1=C[C@H]2C=C[C@@H]1C(CC1=CC1)=C2: -24 ± 2, 166 ± 2
- C1=C(C2CO2)C1.C=CC(=C)C → CC1=CC[C@H]2C[C@@]2([C@H]2CO2)C1: -298 ± 2, 50 ± 2
- C=C/C=C/OC.NCC1=CC1 → CO[C@H]1C=CC[C@]2(CN)C[C@H]12: -270 ± 3, 70 ± 3
- C1=CCC=C1.C=CC1=CC1 → C=C[C@]12C[C@H]1[C@@H]1C=C[C@H]2C1: -188 ± 2, 63 ± 2
- C1=C(c2ccco2)C1.O=CO → O[C@H]1O[C@@H]2CC2=C2OC=C[C@@H]21: 25 ± 2, 178 ± 2